Calculated barriers (electronic energies, gas phase; relative to separate molecules)

O=C=C1C[SiH2]CC1=C=O
1. O=C1[C@@]23C[SiH2]C[C@]12C3=O; Ea = 35.6 ± 0.7 kcal/mol
2. O=C1C[SiH2]CC2=C1C2=O; Ea = 47.2 ± 0.6 kcal/mol
3. O=C1[O+]=CC2=C1C[SiH-]C2; Ea = 62.1 ± 2.1 kcal/mol
4. O=C=C1C[SiH-]CC1C#[O+]; Ea = 65.0 ± 0.6 kcal/mol  (hydrogen shift)
5. O=C1OC=C2C[SiH2]C=C12; Ea = 77.5 ± 2.1 kcal/mol

---

O=COO.[N-]=[N+]=NC(=O)CS
1. O=CO.[N-]=[N+]=NC(=O)C[SH]=O; Ea = 14.1 ± 0.8 kcal/mol
2. O=C(CS)N1N=NC(OO)O1; Ea = 51.7 ± 0.8 kcal/mol  ([3+2] cycloaddition)

---

C=C=C(S)C=C
1. C=C1CC=C1S; Ea = 34.5 ± 0.4 kcal/mol  (ring closure (ring of 4))
2. C=CC(=S)C=C; Ea = 44.7 ± 0.4 kcal/mol  ([1,3] hydrogen shift)
3. C=C1S/C1=C\C; Ea = 45.3 ± 0.4 kcal/mol
4. C#C/C(S)=C\C; Ea = 48.7 ± 0.4 kcal/mol  ([1,5] hydrogen shift)
5. C=CC1=C(C)S1; Ea = 54.8 ± 0.4 kcal/mol
6. C#C.CC#CS; Ea = 74.5 ± 0.5 kcal/mol  (loss of acetylene)